Computed reactions, easiest found (gas phase, no zero-point energy; products apart, ions in contact; closed-shell steps only)

{
  "reactant": "NC(=O)C1C[OH+]1",
  "reactions_kcal_mol": [
    {
      "product": "[NH2+]=C1OCC1O",
      "barrier": 16.5,
      "reaction_energy": -26.3,
      "error": 0.4,
      "type": "[1,4] shift of a group"
    },
    {
      "product": "[NH2+]=C1OC1CO",
      "barrier": 18.4,
      "reaction_energy": -8.9,
      "error": 0.4
    },
    {
      "product": "NC(C#[O+])CO",
      "barrier": 22.0,
      "reaction_energy": -13.4,
      "error": 0.4
    },
    {
      "product": "O=C1[NH2+]CC1O",
      "barrier": 28.2,
      "reaction_energy": -19.6,
      "error": 0.5,
      "type": "[1,4] shift of a group"
    }
  ]
}

---

{
  "reactant": "ClCC1C[OH+]1",
  "reactions_kcal_mol": [
    {
      "product": "OCC1C[Cl+]1",
      "barrier": 22.6,
      "reaction_energy": 5.2,
      "error": 0.3
    },
    {
      "product": "OC1C[Cl+]C1",
      "barrier": 22.7,
      "reaction_energy": 5.4,
      "error": 0.3,
      "type": "[1,4] shift of a group"
    },
    {
      "product": "OC[CH+]CCl",
      "barrier": 23.7,
      "reaction_energy": 15.0,
      "error": 0.4,
      "type": "ring opening"
    },
    {
      "product": "CC(=[OH+])CCl",
      "barrier": 35.6,
      "reaction_energy": -30.6,
      "error": 0.4
    },
    {
      "product": "C/[O+]=C/CCl",
      "barrier": 63.0,
      "reaction_energy": -8.7,
      "error": 0.3
    },
    {
      "product": "C/[O+]=C\\CCl",
      "barrier": 67.0,
      "reaction_energy": -6.3,
      "error": 0.4
    },
    {
      "product": "C=[O+]CCCl",
      "barrier": 68.4,
      "reaction_energy": -5.2,
      "error": 0.3
    },
    {
      "product": "ClC1CC[OH+]1",
      "barrier": 97.1,
      "reaction_energy": -2.9,
      "error": 0.6
    }
  ]
}

---

{
  "reactant": "CCCOC(=S)Cc1ccc(C)cc1",
  "reactions_kcal_mol": [
    {
      "product": "C=CC.Cc1ccc(CC(=O)S)cc1",
      "barrier": 48.6,
      "reaction_energy": 14.4,
      "error": 1.0,
      "type": "loss of propene"
    }
  ]
}

---

{
  "reactant": "CCC(=S)OCC1CCC1",
  "reactions_kcal_mol": [
    {
      "product": "C=C1CCC1.CCC(O)=S",
      "barrier": 69.7,
      "reaction_energy": 16.3,
      "error": 0.7
    },
    {
      "product": "C=CC(C)COC(=S)CC",
      "barrier": 78.4,
      "reaction_energy": -4.4,
      "error": 2.1
    },
    {
      "product": "CCC(=S)[C@@H]1CC[C@@H]1CO",
      "barrier": 95.0,
      "reaction_energy": 4.6,
      "error": 0.7
    }
  ]
}

---

{
  "reactant": "CC(=O)CC(=S)OCS",
  "reactions_kcal_mol": [
    {
      "product": "C=S.CC(=O)CC(=O)S",
      "barrier": 29.4,
      "reaction_energy": 16.0,
      "error": 0.7
    },
    {
      "product": "C=S.CC(=O)CC(O)=S",
      "barrier": 53.5,
      "reaction_energy": 18.5,
      "error": 0.6
    },
    {
      "product": "CC(=O)/C=C(\\S)OCS",
      "barrier": 59.1,
      "reaction_energy": 8.5,
      "error": 0.6,
      "type": "[1,3] hydrogen shift"
    },
    {
      "product": "C=O.CC(=O)CC(=S)S",
      "barrier": 60.4,
      "reaction_energy": 19.9,
      "error": 0.6,
      "type": "loss of formaldehyde"
    },
    {
      "product": "CC1(O)C=C(OCS)S1",
      "barrier": 63.1,
      "reaction_energy": 23.6,
      "error": 0.7
    },
    {
      "product": "C=C(S)OCS.C=C=O",
      "barrier": 64.2,
      "reaction_energy": 44.5,
      "error": 0.6,
      "type": "loss of ketene"
    },
    {
      "product": "C=C1CC(S)(OCS)O1",
      "barrier": 68.1,
      "reaction_energy": 31.6,
      "error": 0.7
    }
  ]
}

---

{
  "reactant": "C#CCCC(=S)OCCC",
  "reactions_kcal_mol": [
    {
      "product": "C=C=CSC(=C)OCCC",
      "barrier": 40.2,
      "reaction_energy": 17.2,
      "error": 0.7,
      "type": "[3,3] sigmatropic shift"
    },
    {
      "product": "CCCOC1CC=C=CS1",
      "barrier": 68.3,
      "reaction_energy": 20.9,
      "error": 0.7
    },
    {
      "product": "C#CC/C=C(\\S)OCCC",
      "barrier": 68.6,
      "reaction_energy": 17.6,
      "error": 0.7,
      "type": "[1,3] hydrogen shift"
    },
    {
      "product": "C#CCCC(O)=S.C=CC",
      "barrier": 70.0,
      "reaction_energy": 16.5,
      "error": 0.7,
      "type": "loss of propene"
    },
    {
      "product": "CCCOC1(S)C=C=CC1",
      "barrier": 79.3,
      "reaction_energy": 49.3,
      "error": 2.1
    },
    {
      "product": "C#CCC=C=S.CCCO",
      "barrier": 79.4,
      "reaction_energy": 37.7,
      "error": 0.7
    },
    {
      "product": "C#CCCC(=S)CCCO",
      "barrier": 99.4,
      "reaction_energy": 8.6,
      "error": 0.7
    }
  ]
}

---

{
  "reactant": "CC(=S)OCS",
  "reactions_kcal_mol": [
    {
      "product": "C=S.CC(=O)S",
      "barrier": 28.5,
      "reaction_energy": 15.9,
      "error": 0.4
    },
    {
      "product": "CC(=O)SCS",
      "barrier": 44.7,
      "reaction_energy": -11.8,
      "error": 0.4,
      "type": "[1,3] shift of a group"
    },
    {
      "product": "CC1(S)OCS1",
      "barrier": 50.0,
      "reaction_energy": 15.6,
      "error": 0.5
    },
    {
      "product": "C=S.CC(O)=S",
      "barrier": 52.7,
      "reaction_energy": 17.8,
      "error": 0.4
    },
    {
      "product": "C=O.CC(=S)S",
      "barrier": 59.4,
      "reaction_energy": 20.7,
      "error": 0.5,
      "type": "loss of formaldehyde"
    }
  ]
}

---

{
  "reactant": "C=C(C)CC(=S)OCCF",
  "reactions_kcal_mol": [
    {
      "product": "C=C(C)CC(=O)S.C=CF",
      "barrier": 52.1,
      "reaction_energy": 12.2,
      "error": 0.7
    },
    {
      "product": "C=C1CC(S)(OCCF)C1",
      "barrier": 65.5,
      "reaction_energy": 21.4,
      "error": 0.7
    },
    {
      "product": "C=C1CSC(OCCF)C1",
      "barrier": 70.3,
      "reaction_energy": 0.9,
      "error": 2.1
    },
    {
      "product": "C=COC(=S)CC(=C)C.F",
      "barrier": 75.9,
      "reaction_energy": 12.7,
      "error": 0.7,
      "type": "loss of hydrogen fluoride"
    },
    {
      "product": "C=C(S)OCCF.C=C=C",
      "barrier": 76.1,
      "reaction_energy": 55.2,
      "error": 0.7
    },
    {
      "product": "CC1(F)CCCOC(=S)C1",
      "barrier": 96.7,
      "reaction_energy": -17.9,
      "error": 0.7
    }
  ]
}

---

{
  "reactant": "CC(=S)OCC1CO1",
  "reactions_kcal_mol": [
    {
      "product": "C=C1CO1.CC(=O)S",
      "barrier": 57.4,
      "reaction_energy": 19.0,
      "error": 0.6
    },
    {
      "product": "CC(=S)OCCC=O",
      "barrier": 62.5,
      "reaction_energy": -22.8,
      "error": 2.1
    },
    {
      "product": "CC(=O)COC(C)=S",
      "barrier": 62.6,
      "reaction_energy": -27.9,
      "error": 2.1
    },
    {
      "product": "CC(=S)O/C=C/CO",
      "barrier": 71.7,
      "reaction_energy": -9.1,
      "error": 0.6
    },
    {
      "product": "CC(=S)O/C=C\\CO",
      "barrier": 72.8,
      "reaction_energy": -8.7,
      "error": 0.6
    },
    {
      "product": "C=C=S.OCC1CO1",
      "barrier": 79.6,
      "reaction_energy": 33.6,
      "error": 0.6
    },
    {
      "product": "OCC1COC(=S)C1",
      "barrier": 80.1,
      "reaction_energy": -26.8,
      "error": 2.1
    },
    {
      "product": "C=O.CC(=S)C1CO1",
      "barrier": 100.1,
      "reaction_energy": 24.7,
      "error": 0.6,
      "type": "loss of formaldehyde"
    }
  ]
}

---

{
  "reactant": "COC(=O)CC(=S)OCSC",
  "reactions_kcal_mol": [
    {
      "product": "COC(=O)/C=C(\\S)OCSC",
      "barrier": 57.5,
      "reaction_energy": 10.1,
      "error": 0.8,
      "type": "[1,3] hydrogen shift"
    },
    {
      "product": "CO/C(O)=C/C(=S)OCSC",
      "barrier": 64.6,
      "reaction_energy": 8.7,
      "error": 0.8,
      "type": "[1,3] hydrogen shift"
    },
    {
      "product": "COC(=O)CC1(S)CSCO1",
      "barrier": 71.1,
      "reaction_energy": -4.7,
      "error": 0.8
    },
    {
      "product": "C=S.COC(=O)CC(=O)SC",
      "barrier": 85.2,
      "reaction_energy": 13.7,
      "error": 0.8
    },
    {
      "product": "CO[C@@]1(O)CC(=S)O[C@H]1SC",
      "barrier": 86.1,
      "reaction_energy": 8.5,
      "error": 0.8
    },
    {
      "product": "COC(=O)CC(=S)CSCO",
      "barrier": 89.8,
      "reaction_energy": 3.3,
      "error": 0.8
    }
  ]
}

---

{
  "reactant": "FCC(=S)OCc1ccc(C(F)(F)F)cc1",
  "reactions_kcal_mol": [
    {
      "product": "C=C1C=CC(C(F)(F)F)=CC1SC(=O)CF",
      "barrier": 41.2,
      "reaction_energy": 15.2,
      "error": 1.1,
      "type": "[3,3] sigmatropic shift"
    },
    {
      "product": "FCC=S.O=Cc1ccc(C(F)(F)F)cc1",
      "barrier": 65.7,
      "reaction_energy": 18.8,
      "error": 1.1
    },
    {
      "product": "FC[C]S.O=Cc1ccc(C(F)(F)F)cc1",
      "barrier": 79.3,
      "reaction_energy": 59.0,
      "error": 1.1
    }
  ]
}

---

{
  "reactant": "C[Si](C)(C)COC(=S)CN",
  "reactions_kcal_mol": [
    {
      "product": "C[Si](C)(C)CSC(=O)CN",
      "barrier": 47.2,
      "reaction_energy": -17.9,
      "error": 0.7,
      "type": "[1,3] shift of a group"
    },
    {
      "product": "C[Si](C)(C)CO/C(S)=C\\N",
      "barrier": 62.5,
      "reaction_energy": 11.1,
      "error": 0.7,
      "type": "[1,3] hydrogen shift"
    },
    {
      "product": "CC[Si](C)(C)OC(=S)CN",
      "barrier": 68.1,
      "reaction_energy": -34.2,
      "error": 0.7
    },
    {
      "product": "C[Si](C)(C)C=O.NCC=S",
      "barrier": 74.8,
      "reaction_energy": 28.9,
      "error": 2.1
    },
    {
      "product": "C[Si](C)(C)CO.S=C1CN1",
      "barrier": 75.7,
      "reaction_energy": 46.4,
      "error": 0.7
    },
    {
      "product": "C[Si](C)(C)CO.NC=C=S",
      "barrier": 82.0,
      "reaction_energy": 38.5,
      "error": 0.7
    },
    {
      "product": "C[Si](C)(C)C[O-].NCC#[S+]",
      "barrier": 90.1,
      "reaction_energy": 88.6,
      "error": 2.1,
      "type": "dissociation"
    },
    {
      "product": "C[Si](C)(C)COCC(N)=S",
      "barrier": 116.7,
      "reaction_energy": -4.5,
      "error": 0.8
    }
  ]
}